Calculated reactions, lowest barriers found (gas phase, electronic energies; products apart; closed-shell steps only; from a machine-learned potential)

CCSCc1ccccc1
- C=C1C=CC=CC1SCC: barrier 2.77 ± 0.09 eV; reaction energy +1.29 ± 0.03 eV
- C=C.SCc1ccccc1: barrier 3.47 ± 0.03 eV; reaction energy +1.15 ± 0.03 eV
- C1=CCC2(C=C1)CCSC2: barrier 4.82 ± 0.03 eV; reaction energy +0.72 ± 0.03 eV


SCSCOc1ccccc1
- C=S.SCOc1ccccc1: barrier 2.00 ± 0.03 eV; reaction energy +1.12 ± 0.03 eV
- COc1ccccc1.S=CS: barrier 2.89 ± 0.03 eV; reaction energy +0.69 ± 0.03 eV
- C1=C[C@H]2OCSCS[C@@H]2C=C1: barrier 3.36 ± 0.09 eV; reaction energy +0.90 ± 0.03 eV
- S[C@H]1SCOC2=C[C@H]1C=CC2: barrier 3.85 ± 0.03 eV; reaction energy +2.09 ± 0.03 eV


C=C(C)CSCc1ccc(F)cc1
- C[C@]12CSCC3=C[C@H]1C(F)=C[C@@H]3C2: barrier 2.37 ± 0.04 eV; reaction energy +1.25 ± 0.04 eV
- C=C=C.[CH2-][SH+]Cc1ccc(F)cc1: barrier 4.45 ± 0.04 eV; reaction energy +4.09 ± 0.04 eV
- C=C(C)CSCC1=CCC(F)=C=C1: barrier 4.74 ± 0.04 eV; reaction energy +3.23 ± 0.04 eV


N#Cc1ccc(CSCCN)cc1
- N#CC1=C[C@H]2NCCSC[C@@H]2C=C1: barrier 3.09 ± 0.04 eV; reaction energy +1.13 ± 0.04 eV
- C=N.CSCc1ccc(C#N)cc1: barrier 4.58 ± 0.04 eV; reaction energy +0.94 ± 0.04 eV


ClCCSCc1ccc(Cl)cc1
- C=C1C=CC(Cl)=CC1.S=CCCl: barrier 2.57 ± 0.04 eV; reaction energy +2.43 ± 0.04 eV
- C=CSCc1ccc(Cl)cc1.Cl: barrier 2.74 ± 0.04 eV; reaction energy +0.85 ± 0.04 eV
- ClC[C@H]1SCC2=CCC(Cl)=C[C@@H]21: barrier 3.84 ± 0.09 eV; reaction energy +0.62 ± 0.04 eV


Cc1ccc(CSCC(N)=O)cc1
- Cc1ccc(CSCC(=N)O)cc1: barrier 2.13 ± 0.04 eV; reaction energy +0.52 ± 0.04 eV
- C=C1C=CC(C)=CC1.NC(=O)C=S: barrier 2.44 ± 0.04 eV; reaction energy +2.43 ± 0.04 eV
- CC1=C[C@H]2OC(=N)CSC[C@@H]2C=C1: barrier 3.49 ± 0.04 eV; reaction energy +1.89 ± 0.04 eV
- CC1=C[C@H]2C(=CC1)CS[C@H]2C(N)=O: barrier 3.60 ± 0.10 eV; reaction energy +0.67 ± 0.04 eV
- CC1=C[C@H]2NC(=O)CSC[C@@H]2C=C1: barrier 3.86 ± 0.04 eV; reaction energy +1.11 ± 0.04 eV
- CSCc1ccc(C)cc1.N=C=O: barrier 3.89 ± 0.04 eV; reaction energy +0.78 ± 0.04 eV


CP(C)CSCS(C)(=O)=O
- CP(C)CSC=S(C)(=O)O: barrier 2.68 ± 0.03 eV; reaction energy +1.96 ± 0.03 eV
- C=S(=O)(O)CSCP(C)C: barrier 2.82 ± 0.03 eV; reaction energy +2.04 ± 0.03 eV
- C=S(C)(=O)O.CP(C)C=S: barrier 3.02 ± 0.03 eV; reaction energy +2.91 ± 0.03 eV
- C=S(C)(=O)OSCP(C)C: barrier 3.85 ± 0.09 eV; reaction energy +2.68 ± 0.03 eV


COC(=O)CSCc1ccc(Cl)cc1
- C=C1C=CC(Cl)=CC1.COC(=O)C=S: barrier 2.68 ± 0.04 eV; reaction energy +2.61 ± 0.04 eV
- CO[C@]1(O)CSC=C2C=CC(Cl)=C[C@H]21: barrier 2.86 ± 0.04 eV; reaction energy +1.43 ± 0.04 eV
- CO[C@]12CSCC3=C[C@H]1C(Cl)=C[C@@H]3O2: barrier 3.49 ± 0.04 eV; reaction energy +2.88 ± 0.04 eV


CC(=O)NCSCCC#N
- C=NC(C)=O.N#CCCS: barrier 2.66 ± 0.03 eV; reaction energy +1.48 ± 0.03 eV
- C=C(O)NCSCCC#N: barrier 2.98 ± 0.03 eV; reaction energy +1.20 ± 0.03 eV
- C=C=O.N#CCCSCN: barrier 3.62 ± 0.03 eV; reaction energy +1.91 ± 0.03 eV
- C.N#CCCSCN=C=O: barrier 3.84 ± 0.03 eV; reaction energy +1.00 ± 0.03 eV
- CC(=O)NC1SCCC1=N: barrier 4.15 ± 0.03 eV; reaction energy +0.02 ± 0.03 eV
- CC(=O)NCSCC=C=N: barrier 4.19 ± 0.03 eV; reaction energy +1.19 ± 0.03 eV


C#CCSCC1CC1
- C=C=C.S=CC1CC1: barrier 1.76 ± 0.02 eV; reaction energy +0.72 ± 0.03 eV
- C1[C-]2C[S+]2CC2CC12: barrier 3.51 ± 0.02 eV; reaction energy +1.13 ± 0.02 eV


CC(C)(C)CSCCN
- C=C(C)C.CSCCN: barrier 3.75 ± 0.09 eV; reaction energy +1.00 ± 0.03 eV
- CC1(C)CSC1.CCN: barrier 4.20 ± 0.09 eV; reaction energy +0.87 ± 0.03 eV
- C=N.CSCC(C)(C)C: barrier 4.61 ± 0.03 eV; reaction energy +0.98 ± 0.03 eV


C#CCSC[SiH3]
- C=C=C.[SiH3]C=S: barrier 1.74 ± 0.02 eV; reaction energy +1.05 ± 0.02 eV
- C=C1CSC[SiH2]1: barrier 1.99 ± 0.02 eV; reaction energy -1.64 ± 0.02 eV
- C=C=CSC[SiH3]: barrier 2.41 ± 0.02 eV; reaction energy -0.13 ± 0.02 eV
- [SiH3]C1=CCSC1: barrier 2.66 ± 0.02 eV; reaction energy -1.54 ± 0.02 eV
- C#CCS[SiH2]C: barrier 3.11 ± 0.02 eV; reaction energy -1.10 ± 0.02 eV